Computed reactions, easiest found (gas phase, electronic energies; closed-shell steps only; machine-learned potential)

CC1CCSCO1
  C=CCCSCO   reaction energy +16.0 ± 0.5 kcal/mol, barrier 69.7 ± 0.5 kcal/mol
  C=CC(C)OCS   reaction energy +20.8 ± 0.5 kcal/mol, barrier 76.3 ± 0.5 kcal/mol
  CCC(C)OC=S   reaction energy +3.9 ± 0.5 kcal/mol, barrier 76.4 ± 2.1 kcal/mol
  C/C=C/CSCO   reaction energy +12.1 ± 0.5 kcal/mol, barrier 77.8 ± 0.5 kcal/mol
  CSCCC(C)=O   reaction energy -2.3 ± 0.5 kcal/mol, barrier 81.6 ± 2.1 kcal/mol
  C[C@@H]1OCS[C@@H]1C   reaction energy +0.8 ± 0.5 kcal/mol, barrier 92.3 ± 0.5 kcal/mol